Computed reactant, transition state and product (gas phase, electronic energies; ±0.7 kcal/mol)

C=C=N[C@]1(OCC)C[C@@]1(C)O → C=C/N=C(\CC(=C)O)OCC

Start (Å)
C 0.5 2.6 2.5
C 0.1 1.9 1.5
N -0.3 1.4 0.5
C -0.4 -0.1 0.4
O -1.3 -0.5 -0.5
C -1.1 0.1 -1.8
C -2.2 -0.5 -2.7
C -0.1 -1.0 1.5
C 0.9 -0.9 0.4
C 2.3 -0.3 0.6
O 1.0 -1.9 -0.5
H 1.6 2.9 2.6
H -0.1 2.9 3.3
H -0.1 -0.1 -2.2
H -1.3 1.2 -1.8
H -2.1 -1.6 -2.8
H -2.1 -0.2 -3.7
H -3.2 -0.3 -2.4
H 0.1 -0.6 2.5
H -0.7 -1.9 1.5
H 2.2 0.5 1.4
H 2.6 0.1 -0.3
H 2.9 -1.1 0.9
H 0.1 -2.1 -0.8

Saddle point (Å), 28.1 kcal/mol above the start
C 1.3 2.4 2.2
C 0.9 1.7 1.2
N -0.1 1.2 0.5
C -0.6 0.0 0.5
O -1.4 -0.4 -0.5
C -1.5 0.5 -1.6
C -2.2 -0.3 -2.7
C -0.2 -1.1 1.4
C 0.9 -1.4 0.5
C 2.2 -0.7 0.8
O 0.7 -2.0 -0.6
H 2.3 2.6 2.4
H 0.6 2.9 2.9
H -0.5 0.9 -1.9
H -2.1 1.4 -1.3
H -1.6 -1.1 -3.1
H -2.4 0.4 -3.6
H -3.2 -0.7 -2.4
H 0.1 -0.8 2.4
H -1.0 -1.9 1.5
H 2.0 0.5 0.7
H 2.9 -0.9 0.0
H 2.6 -0.8 1.8
H -0.2 -1.9 -0.9

Product (Å), -29.1 kcal/mol from the start
C 0.8 3.2 1.7
C 0.8 1.9 1.5
N -0.1 1.4 0.5
C -0.3 0.1 0.4
O -1.1 -0.4 -0.6
C -1.7 0.6 -1.4
C -2.5 -0.2 -2.4
C 0.3 -1.0 1.2
C 1.3 -1.8 0.4
C 2.6 -2.0 0.7
O 0.9 -2.4 -0.8
H 1.5 3.6 2.4
H 0.2 3.9 1.1
H -0.9 1.1 -1.9
H -2.3 1.2 -0.8
H -1.9 -0.9 -3.0
H -3.0 0.5 -3.1
H -3.3 -0.8 -1.9
H 0.8 -0.7 2.1
H -0.5 -1.7 1.5
H 1.4 1.2 2.0
H 3.3 -2.6 0.1
H 3.0 -1.6 1.7
H 0.0 -2.0 -1.0

Bond lengths, start to saddle to product (Å; atoms in order): C4–C9 1.51, 2.05, 2.50; C10–H21 1.09, 1.19, 3.65; C2–H21 2.60, 1.67, 1.09


O=C(O)C\C=C/C=C\C=C\CC(=O)O → O=C(O)C[C@@H]1C=CC=C[C@H]1CC(=O)O (ring closure (ring of 6))

Start (Å)
C 1.4 -0.9 -1.6
C 0.7 -0.3 -0.6
C 0.9 -0.5 0.8
C 0.2 0.0 1.8
C -1.1 0.8 1.7
C -2.0 0.5 0.8
C 2.4 -2.0 -1.4
C 3.5 -2.0 -2.4
O 3.4 -1.4 -3.5
O 4.5 -2.8 -2.1
C -3.3 1.3 0.7
C -3.3 2.5 1.4
O -3.6 2.6 2.6
O -2.9 3.6 0.7
H 1.2 -0.7 -2.6
H -0.0 0.4 -0.9
H 1.8 -1.1 1.1
H 0.5 -0.1 2.8
H -1.2 1.6 2.4
H -1.9 -0.4 0.2
H 2.9 -1.9 -0.4
H 2.0 -3.0 -1.4
H 5.1 -2.8 -2.9
H -3.5 1.5 -0.4
H -4.2 0.6 1.0
H -2.9 4.3 1.3

Saddle point (Å), 30.6 kcal/mol above the start
C 0.7 0.1 -0.9
C 1.6 0.8 -0.1
C 1.9 0.4 1.3
C 0.9 0.0 2.1
C -0.5 0.0 1.8
C -1.0 -0.2 0.6
C 0.9 -1.4 -1.1
C 2.0 -1.6 -2.1
O 2.0 -1.1 -3.2
O 2.9 -2.5 -1.7
C -2.4 0.2 0.2
C -2.7 1.7 0.5
O -2.7 2.1 1.7
O -3.0 2.4 -0.5
H 0.4 0.6 -1.8
H 2.1 1.7 -0.5
H 2.8 0.8 1.7
H 1.1 0.1 3.2
H -1.2 0.4 2.6
H -0.8 -1.2 0.1
H 1.2 -1.9 -0.2
H -0.0 -1.9 -1.5
H 3.5 -2.6 -2.5
H -2.6 0.1 -0.9
H -3.2 -0.4 0.7
H -3.2 3.3 -0.2

Product (Å), -20.6 kcal/mol from the start
C 0.1 -0.3 -0.6
C 1.1 0.7 -0.1
C 1.2 0.9 1.2
C 0.4 0.1 2.2
C -0.7 -0.5 1.8
C -1.1 -0.5 0.3
C 0.8 -1.6 -0.9
C 1.9 -1.5 -1.9
O 2.0 -0.6 -2.7
O 2.7 -2.6 -1.9
C -2.2 0.5 0.1
C -1.8 2.0 0.4
O -1.8 2.5 1.4
O -1.4 2.6 -0.8
H -0.3 0.1 -1.6
H 1.7 1.3 -0.8
H 2.0 1.6 1.6
H 0.7 0.1 3.2
H -1.3 -1.1 2.5
H -1.5 -1.5 0.1
H 1.3 -2.0 0.1
H 0.1 -2.4 -1.2
H 3.3 -2.5 -2.6
H -2.6 0.5 -0.9
H -3.0 0.3 0.8
H -1.1 3.5 -0.5

Changing bonds at start, saddle and product (Å; atoms numbered as listed): C1–C6 4.42, 2.30, 1.54